Lowest calculated barriers found (gas phase, no zero-point energy; reactants and products apart; closed-shell steps only)

reaction, reaction energy, barrier (kJ/mol)
C=COC/C(F)=C/C >> C=C(F)C(C)CC=O  -74 ± 2  147 ± 2
C=COC/C(F)=C/C >> CC1CCOC=C1F  -75 ± 2  301 ± 2
CC(O)C=O.CPC(O)C=N >> CP[C@@H](O)/C=N/[C@@H](O)[C@@H](C)O  -68 ± 3  143 ± 3
CC(O)C=O.CPC(O)C=N >> C[C@@H](O)[C@@H](O)P(C)[C@@H](O)C=N  -52 ± 3  155 ± 3
C=CC(N)(S)C(C)C >> C=CC([NH3+])([S-])C(C)C  84 ± 2  128 ± 2
C=CC(N)(S)C(C)C >> CC(C)[C@@]1(N)S[C@@H]1C  -42 ± 2  237 ± 9
C=CC(N)(S)C(C)C >> C/C=C(/N)S.C=CC  81 ± 2  240 ± 2
C=CC(N)(S)C(C)C >> C=[C-]C([NH3+])(S)C(C)C  279 ± 2  291 ± 2
C=CC(N)(S)C(C)C >> C=C.CC(C)C(N)=S  18 ± 2  307 ± 2
N/C=C(/N)C1(CO)CC1 >> CC/C(CO)=C(\N)C=N  -49 ± 3  218 ± 3
N/C=C(/N)C1(CO)CC1 >> C=C(CCO)/C(N)=C\N  -27 ± 3  317 ± 3
C[C@@H]1S[C@@H](F)[C@H]1O >> F.[CH]SC(C)C=O  245 ± 2  232 ± 2
C[C@@H]1S[C@@H](F)[C@H]1O >> CCSC(F)C=O  9 ± 2  359 ± 2
N[C@@]1(F)O[C@H]1Cl >> Cl.N=C(F)C=O  -10 ± 2  59 ± 2
C=C(Cl)C(O)(CC)CC >> C=C.CC/C(O)=C(/C)Cl  105 ± 3  255 ± 3
C=C(Cl)C(O)(CC)CC >> CCC(=O)C(C)(Cl)CC  -62 ± 3  282 ± 3
C=C(Cl)C(O)(CC)CC >> CCC(CC)=C(Cl)CO  16 ± 3  299 ± 3
C=C(Cl)C(O)(CC)CC >> C=C(Cl)/C(=C/C)CC.O  53 ± 3  305 ± 3
C=C(Cl)C(O)(CC)CC >> C=CCl.CCC(=O)CC  53 ± 3  363 ± 3
C=C(Cl)C(O)(CC)CC >> C=C(Cl)C(=O)CC.CC  47 ± 3  372 ± 3
NC1(Cl)CB(O)N1 >> NC1=[NH+][B-](O)(Cl)C1  -66 ± 2  43 ± 2
NC1(Cl)CB(O)N1 >> Cl.N=C1CB(O)N1  37 ± 2  53 ± 2
NC1(Cl)CB(O)N1 >> N=C(Cl)CB(N)O  -79 ± 2  181 ± 2